[1,2] shift of a group, calculated (gas phase, no zero-point energy; closed-shell steps only; machine-learned potential, ±0.6 kcal/mol)

(reaction energy; kcal/mol)
CC1(OOS)CC1 → CC1(O[SH]=O)CC1: -51
CC(=O)C1(C)[NH+]=CC[SiH-]1 → C/C([O-])=C(\C)[SiH]1CC=[NH+]1: -16
O=CN1CS1 → [O-]/C=S1#[N+]C/1: +44
CC(O)C(=O)SCBr → [CH2-][S+](Br)C(=O)C(C)O: +28
C[C@H]1S[C@@]1(C#N)C(=S)Br → C[C@H]1S[C@]1([C]SBr)C#N: +22
CC[N+](C)(C)CC#N → [C-]#[N+]C[N+](C)(C)CC: +22
CC[N+](C)(C)C[N+](=O)[O-] → CC[N+](C)(C)CON=O: -13
CCC/C(CN)=N/CN → [CH2-][NH2+]/C(CCC)=N\CN: +62
CC[C@H](C)P[C@H](C)OC → CC=[PH](OC)C(C)CC: +6
C[C@H]1OCS[C@@H](C(=O)Cl)O1 → CC1OC[S+](/C=C(/[O-])Cl)O1: +27
CCCN(CCC)OC → CCC[N+](C)([O-])CCC: +10
NC1CSCCO1 → [CH2-][S+]1CCOC1N: +54